Computed reactions, easiest found (electronic energies, gas phase; reactants and products apart; closed-shell steps only; machine-learned potential)

C1CS1.COO
  CO.O=S1CC1   activation energy 35 ± 1 kcal/mol, ΔE -41 ± 1 kcal/mol
  COOCCS   activation energy 46 ± 1 kcal/mol, ΔE -17 ± 1 kcal/mol

C/C=C1/COCN=N1
  CC=C1COC1.N#N   activation energy 54 ± 2 kcal/mol, ΔE -31 ± 1 kcal/mol  (loss of nitrogen)
  CCC1=NN=COC1   activation energy 58 ± 1 kcal/mol, ΔE -15 ± 1 kcal/mol  ([1,5] hydrogen shift)
  C=CC1=NNCOC1   activation energy 83 ± 1 kcal/mol, ΔE -7 ± 1 kcal/mol  ([1,5] hydrogen shift)

COc1ccc(C2CS2)cc1.O
  COc1ccc([C-]2C[SH+]2)cc1.O   activation energy 58 ± 1 kcal/mol, ΔE 63 ± 1 kcal/mol
  COC1=C[C@H](O)[C@@H]([C@@H]2CS2)C=C1   activation energy 71 ± 1 kcal/mol, ΔE 22 ± 1 kcal/mol  (addition)
  COC1=CC[C@](O)([C@H]2CS2)C=C1   activation energy 73 ± 1 kcal/mol, ΔE 18 ± 1 kcal/mol  (addition)
  COC1=CC=C([C@H]2CS2)C[C@@H]1O   activation energy 73 ± 1 kcal/mol, ΔE 16 ± 1 kcal/mol  (addition)
  COC1=CC=C([C@H]2CS2)C[C@H]1O   activation energy 75 ± 1 kcal/mol, ΔE 17 ± 1 kcal/mol  (addition)
  COC1=CC[C@](O)([C@@H]2CS2)C=C1   activation energy 75 ± 1 kcal/mol, ΔE 16 ± 1 kcal/mol  (addition)
  CO[C@H]1C=CC([C@H]2CS2)=C[C@@H]1O   activation energy 80 ± 1 kcal/mol, ΔE 26 ± 1 kcal/mol  (addition)

C=CNCC#N.CC1SCC1=O
  C[C@H]1SC[C@@]1(O)C/C=N/CC#N   activation energy 16 ± 1 kcal/mol, ΔE -18 ± 1 kcal/mol  (addition)
  C=CNCC(=N)OC1=CSC1C   activation energy 39 ± 1 kcal/mol, ΔE 5 ± 1 kcal/mol  (addition)

C#CC(=S)/C=N\O
  C#C/C(S)=C/N=O   activation energy 14 ± 1 kcal/mol, ΔE 11 ± 2 kcal/mol  ([1,5] hydrogen shift)

C=CC(=C)C.OB(O)C1CS1
  C=CC(C)(C)OB(O)C1CS1   activation energy 53 ± 1 kcal/mol, ΔE -8 ± 1 kcal/mol  (addition)
  C/C=C(/C)C[C@H]1S[C@@H]1B(O)O   activation energy 60 ± 1 kcal/mol, ΔE -24 ± 1 kcal/mol  (addition)
  C/C=C(/C)COB(O)C1CS1   activation energy 61 ± 1 kcal/mol, ΔE -6 ± 1 kcal/mol  (addition)
  C=C(C)CCOB(O)C1CS1   activation energy 65 ± 1 kcal/mol, ΔE -11 ± 1 kcal/mol  (addition)